Loss of formaldehyde, calculated barrier and reaction energy (gas phase, no zero-point energy; products apart; closed-shell steps only; machine-learned potential)

(barrier, reaction energy; eV)
O=C(O)OCO → C=O.O=C(O)O: 1.01 ± 0.01, 0.72 ± 0.01
C=CC(=C=CC)CO → C=CC#CCC.C=O: 1.93 ± 0.01, 0.86 ± 0.01
CC/C(COC)=C(\C)NC → C=C(CC)C(C)NC.C=O: 2.07 ± 0.03, 0.51 ± 0.03
C=C(CCCS)COC → C=C(C)CCCS.C=O: 2.15 ± 0.03, 0.35 ± 0.03
CSCOC(=O)O → C=O.CSC(=O)O: 2.49 ± 0.02, 0.90 ± 0.02
C=N/C(=C\CCO)NC → C=CC(N=C)NC.C=O: 2.51 ± 0.03, 1.23 ± 0.03
O=C(O)OCOC(F)(F)F → C=O.O=C(O)OC(F)(F)F: 2.78 ± 0.03, 0.94 ± 0.03
O=C(O)OCF → C=O.O=C(O)F: 2.88 ± 0.02, 0.89 ± 0.02
O=CB(O)O → C=O.O=BO: 3.26 ± 0.02, 1.15 ± 0.02
CC(C)C=O → C=CC.C=O: 3.51 ± 0.01, 1.40 ± 0.01